Calculated reaction energies (gas phase, electronic energies; reactants and products apart; closed-shell steps only; machine-learned potential, ±3 kJ/mol)

CCN(C)CC1CCC1

| product | reaction energy (kJ/mol) |
|---|---|
| C=C.CNCC1CCC1 | 91 |
| C=C(CC)CN(C)CC | -30 |
| CC/C=C/CN(C)CC | -25 |

CC1=CC(N)C1.CC1N=C(F)S1

| product | reaction energy (kJ/mol) |
|---|---|
| CC1=N[C@](F)([C@@]2(C)C[C@H](N)C2)S1 | -134 |

O=C=C1OCCSC1S

| product | reaction energy (kJ/mol) |
|---|---|
| O=C1S[C@H]2SCCO[C@@H]12 | -108 |
| O=C1SC=C1OCCS | -1 |
| O=C[C@]12OCCS[C@H]1S2 | -52 |
| C1CS[C@H]2S[C@H]2O1.[C-]#[O+] | -47 |
| O=C=C(C=S)OCCS | 30 |
| O=C/C(=C/S)OCC=S | 15 |
| C=CSC(S)C(=O)C=O | -30 |
| OC1=C2OCCSC2S1 | -4 |